Lowest calculated barriers found (gas phase, electronic energies; relative to separate molecules; products apart, ions in contact; closed-shell steps only; machine-learned potential)

Reactant: N#CN(CN)C(=N)Cl
Product: C=N.N#C/N=C(/N)Cl
Barrier: 109 ± 2 kJ/mol
Reaction energy: +67 ± 2 kJ/mol

Reactant: N#CN(CN)C(=N)Cl
Product: N#CN/C(Cl)=N/CN
Barrier: 225 ± 2 kJ/mol
Reaction energy: +17 ± 2 kJ/mol

Reactant: N#CN(CN)C(=N)Cl
Product: N=C(Cl)N1CNC1=N
Barrier: 366 ± 2 kJ/mol
Reaction energy: +27 ± 2 kJ/mol

---

Reactant: C/N=C1/CS1.CC(C)(F)PF
Product: C/N=C(/CS)P(F)C(C)(C)F
Barrier: 146 ± 3 kJ/mol
Reaction energy: -121 ± 3 kJ/mol

---

Reactant: CC/C(C)=C(/C)C(C)F
Product: C/C=C(C)/C(C)=C/C.F
Barrier: 231 ± 3 kJ/mol
Reaction energy: +44 ± 3 kJ/mol

Reactant: CC/C(C)=C(/C)C(C)F
Product: C=C(CC)/C(C)=C/C.F
Barrier: 255 ± 3 kJ/mol
Reaction energy: +48 ± 3 kJ/mol

Reactant: CC/C(C)=C(/C)C(C)F
Product: C.C=C(C)/C(C)=C(/C)F
Barrier: 339 ± 9 kJ/mol
Reaction energy: +72 ± 3 kJ/mol

Reactant: CC/C(C)=C(/C)C(C)F
Product: C.C/C=C(C)\C(C)=C\F
Barrier: 349 ± 9 kJ/mol
Reaction energy: +82 ± 3 kJ/mol

Reactant: CC/C(C)=C(/C)C(C)F
Product: C.CC=C=C(C)C(C)F
Barrier: 447 ± 9 kJ/mol
Reaction energy: +124 ± 3 kJ/mol

---

Reactant: C/C=C(\N)NC1(CC)CS1
Product: C/C=C(N)/N=C(\CC)CS
Barrier: 92 ± 3 kJ/mol
Reaction energy: -4 ± 3 kJ/mol

Reactant: C/C=C(\N)NC1(CC)CS1
Product: C/C=C1\CS1.CCC(=N)N
Barrier: 249 ± 3 kJ/mol
Reaction energy: +81 ± 3 kJ/mol

Reactant: C/C=C(\N)NC1(CC)CS1
Product: C/C=C(\N)NC(=S)CCC
Barrier: 308 ± 9 kJ/mol
Reaction energy: -56 ± 3 kJ/mol

Reactant: C/C=C(\N)NC1(CC)CS1
Product: C/C=C(\N)N/C(=C/C)CS
Barrier: 323 ± 3 kJ/mol
Reaction energy: +21 ± 3 kJ/mol

---

Reactant: CC1=C[C@H](C)[C@@H](C)N1
Product: CC1=[NH+][C-](C)C(C)C1
Barrier: 255 ± 2 kJ/mol
Reaction energy: +139 ± 2 kJ/mol

Reactant: CC1=C[C@H](C)[C@@H](C)N1
Product: C=CC(C)/C=C(/C)N
Barrier: 303 ± 2 kJ/mol
Reaction energy: +58 ± 2 kJ/mol

Reactant: CC1=C[C@H](C)[C@@H](C)N1
Product: CC#C[C@H](C)[C@@H](C)N
Barrier: 465 ± 2 kJ/mol
Reaction energy: +113 ± 2 kJ/mol

---

Reactant: C#CC1=C(C)N1.FP1OC1(F)Br
Product: C#CC1=[NH+][C@]1(C)[C@@]1(F)OP1F.[Br-]
Barrier: 207 ± 9 kJ/mol
Reaction energy: +25 ± 9 kJ/mol

---

Reactant: CCC(C)N=N.FC1=NSCO1
Product: CCC(C)/N=N/CO/C(F)=N\S
Barrier: 235 ± 4 kJ/mol
Reaction energy: -29 ± 4 kJ/mol

---

Reactant: C=C(C)C#CC(=S)P(C)C
Product: CC1=C=C=C(P(C)C)SC1
Barrier: 166 ± 3 kJ/mol
Reaction energy: +125 ± 3 kJ/mol

Reactant: C=C(C)C#CC(=S)P(C)C
Product: C=C(C)C=C=C=S.C=PC
Barrier: 207 ± 3 kJ/mol
Reaction energy: +133 ± 3 kJ/mol

Reactant: C=C(C)C#CC(=S)P(C)C
Product: CC1=CC1=C=C(S)P(C)C
Barrier: 325 ± 3 kJ/mol
Reaction energy: +161 ± 3 kJ/mol

---

Reactant: CC[C@]1(F)C[C@H](C)S1
Product: C/C=C(\F)CC(C)S
Barrier: 241 ± 9 kJ/mol
Reaction energy: +20 ± 2 kJ/mol

Reactant: CC[C@]1(F)C[C@H](C)S1
Product: CC/C(F)=C/C(C)S
Barrier: 372 ± 2 kJ/mol
Reaction energy: +24 ± 2 kJ/mol

---

Reactant: C=C=C(C)/C(=C\N)C(C)CC
Product: C=C/C(C)=C(\C=N)C(C)CC
Barrier: 98 ± 3 kJ/mol
Reaction energy: -50 ± 3 kJ/mol

---

Reactant: C[C@]1(N)COC[C@@H]1N
Product: C[C@]1([NH3+])[CH-]OC[C@@H]1N
Barrier: 320 ± 2 kJ/mol
Reaction energy: +306 ± 2 kJ/mol

Reactant: C[C@]1(N)COC[C@@H]1N
Product: CC1(N)C=COC1.N
Barrier: 325 ± 2 kJ/mol
Reaction energy: +47 ± 2 kJ/mol

Reactant: C[C@]1(N)COC[C@@H]1N
Product: C.N=C1COCC1N
Barrier: 357 ± 9 kJ/mol
Reaction energy: +62 ± 2 kJ/mol

Reactant: C[C@]1(N)COC[C@@H]1N
Product: C=C(N)C(C)(N)CO
Barrier: 371 ± 2 kJ/mol
Reaction energy: +7 ± 2 kJ/mol

Reactant: C[C@]1(N)COC[C@@H]1N
Product: COCC(C)(N)C=N
Barrier: 418 ± 2 kJ/mol
Reaction energy: +51 ± 2 kJ/mol

Reactant: C[C@]1(N)COC[C@@H]1N
Product: CC(N)COCC=N
Barrier: 422 ± 2 kJ/mol
Reaction energy: +68 ± 2 kJ/mol

---

Reactant: C=Cc1co[nH]c1=S
Product: C=C/C(C=O)=C1/NS1
Barrier: 105 ± 3 kJ/mol
Reaction energy: +40 ± 2 kJ/mol

Reactant: C=Cc1co[nH]c1=S
Product: C=Cc1conc1S
Barrier: 142 ± 2 kJ/mol
Reaction energy: -29 ± 2 kJ/mol

Reactant: C=Cc1co[nH]c1=S
Product: S=C1NOC2CC=C12
Barrier: 236 ± 2 kJ/mol
Reaction energy: +160 ± 2 kJ/mol